Computed barriers and reaction energies (gas phase, electronic energies; relative to the pair in contact; products in contact; closed-shell steps only; machine-learned potential)

reactant: O=[C:3]=[CH:1][CH2:2][SiH3].[N-]=[N+]=[N-:4]
product: [N-]=N/[N:4]=[CH:1]/[C:3](=O)[CH2:2][SiH3]
bonds: broken C1–C2; formed C1–N4, C2–C3
barrier: 277 ± 2 kJ/mol
reaction energy: +16 ± 2 kJ/mol

reactant: C=[O+:2][CH3:3].CC(=C=O)C[OH:1]
product: C=[O:2].CC(=C=O)C[OH+:1][CH3:3]
bonds: broken O2–C3; formed O1–C3
barrier: 59 ± 2 kJ/mol
reaction energy: -36 ± 2 kJ/mol

reactant: CC(CO)=[C:1]=[O:2].[O+](=[CH2:3])[CH3:4]
product: C/C(CO)=[CH:1]\[O:2][CH2:3][O+]=[CH2:4]
bonds: broken C4–H5; formed C1–H5, O2–C3
barrier: 113 ± 2 kJ/mol
reaction energy: -30 ± 2 kJ/mol

reactant: C[C:1](=C=O)CO.C[O+]=[CH2:2]
product: CO[CH:2].C[CH:1](C#[O+])CO
bonds: broken C2–H3; formed C1–H3
barrier: 114 ± 2 kJ/mol
reaction energy: +109 ± 2 kJ/mol

reactant: C=[O+:3][CH3:4].CC(=C=O)[CH2:1][OH:2]
product: C=[O:3].CC(C#[O+])=[CH2:1].[OH:2][CH3:4]
bonds: broken C1–O2, O3–C4; formed O2–C4
barrier: 185 ± 2 kJ/mol
reaction energy: -53 ± 2 kJ/mol

reactant: C=[O+:2][CH3:3].CC(=C=[O:1])CO
product: C=[O:2].CC(=C=[O+:1][CH3:3])CO
bonds: broken O2–C3; formed O1–C3
barrier: 215 ± 2 kJ/mol
reaction energy: +41 ± 2 kJ/mol

reactant: C=C[O-:2].CC(=C=O)OC(=O)[CH3:1]
product: C=C[OH:2].CC(=C=O)OC([O-])=[CH2:1]
bonds: broken C1–H3; formed H3–O2
barrier: 40 ± 2 kJ/mol
reaction energy: +28 ± 2 kJ/mol

reactant: C=C[O-:2].CC(=O)O[C:1](C)=C=O
product: C=C[O:2][C:1](C)([C-]=O)OC(C)=O
bonds: formed C1–O2
barrier: 130 ± 2 kJ/mol
reaction energy: +44 ± 2 kJ/mol

reactant: C=C[O-:2].O=C=[CH:1]CCc1ccccc1
product: C=C[OH:2].[O-]C#[C:1]CCc1ccccc1
bonds: broken C1–H3; formed H3–O2
barrier: 21 ± 2 kJ/mol
reaction energy: +13 ± 2 kJ/mol

reactant: CC(=O)[O-:2].CS(=O)(=O)C[CH:1]=C=O
product: CC(=O)[OH:2].CS(=O)(=O)C[C:1]#C[O-]
bonds: broken C1–H3; formed H3–O2
barrier: 32 ± 4 kJ/mol
reaction energy: +25 ± 4 kJ/mol

reactant: CC(=O)[O-:2].CS(=O)(=O)C[CH:1]=C=O
product: CC(=O)[O:2][CH:1]([C-]=O)CS(C)(=O)=O
bonds: formed C1–O2
barrier: 159 ± 4 kJ/mol
reaction energy: +131 ± 4 kJ/mol

reactant: CC(=O)[O-:3].O=C=CC[S:1](=O)(=O)[CH3:2]
product: CC(=O)[O:3][CH3:2].O=C=CC[S:1](=O)[O-]
bonds: broken S1–C2; formed C2–O3
barrier: 271 ± 4 kJ/mol
reaction energy: +44 ± 4 kJ/mol

reactant: CC(=O)[O-:4].CS(=O)(=O)[CH2:2][CH:1]=[C:3]=O
product: CC(=O)[O:4]/[CH:1]=[C:3](/[O-])[CH2:2]S(C)(=O)=O
bonds: broken C1–C2; formed C1–O4, C2–C3
barrier: 279 ± 4 kJ/mol
reaction energy: +10 ± 4 kJ/mol

reactant: O=C=C(C(F)(F)F)[CH3:1].[OH-:2]
product: O=[C-]C(C(F)(F)F)=[CH2:1].[OH2:2]
bonds: broken C1–H3; formed H3–O2
barrier: 6 ± 3 kJ/mol
reaction energy: -22 ± 3 kJ/mol

reactant: O=C=CCC[C:1](=O)[OH:2].O=[N+:3]=O
product: O=C=CCC[C:1]#[O+].O=[N+:3]([O-])[OH:2]
bonds: broken C1–O2; formed O2–N3
barrier: 58 ± 3 kJ/mol
reaction energy: +14 ± 3 kJ/mol

reactant: O=C=CC[S:1](=O)[CH3:2].[Br-:3]
product: O=C=CC[S:1][O-].[CH3:2][Br:3]
bonds: broken S1–C2; formed C2–Br3
barrier: 275 ± 9 kJ/mol
reaction energy: +159 ± 3 kJ/mol